Isomers, calculated energies in eV (electronic energies, gas phase; best shapes found; machine-learned potential)

| isomer | energy |
|---|---|
| C=NSNCB(C)/N=C/C | 0.00 |
| CB1CNSN2CC(C)N12 | 0.55 ± 0.03 |
| CB(CN[S-])[N+]1=NCC1C | 1.70 ± 0.09 |

| isomer | energy |
|---|---|
| C=CCCOCc1cccs1 | 0.00 |
| C=CCCO/C=C\C=C/C=S | 1.21 ± 0.03 |
| C=CCCOCC#CCC=S | 2.32 ± 0.03 |

| isomer | energy |
|---|---|
| C=C1P=NSC1=S | 0.00 |
| N=P/C=C1/SC1=S | 1.22 ± 0.02 |
| S=C=C=CP1NS1 | 1.61 ± 0.02 |
| S=C1SNP2=CC=21 | 1.64 ± 0.02 |
| [S+]#CC1=P(=N[S-])C1 | 2.37 ± 0.09 |

| isomer | energy |
|---|---|
| C=NC(C)(C)CCC(=O)O | 0.00 |
| C/N=C\C(C)CCC(=O)O | 0.05 ± 0.03 |
| CN1CC1(C)CCC(=O)O | 0.65 ± 0.03 |
| C=[N+](C)[C-](C)CCC(=O)O | 1.58 ± 0.03 |

| isomer | energy |
|---|---|
| C=NC1(F)CCC1 | 0.00 |
| CNC1(F)C=CC1 | 0.41 ± 0.02 |
| CNC1CC=C1F | 0.70 ± 0.02 |
| C[N+]1=CCC[C-]1F | 1.08 ± 0.02 |
| CN1[C@H]2CC[C@]21F | 1.15 ± 0.02 |

| isomer | energy |
|---|---|
| C[C@]1(C=O)S[C@]1(N)C=O | 0.00 |
| CC(S)(C=O)C(N)=C=O | 0.48 ± 0.03 |
| C[C@]1(S)C(=N)C(=O)[C@H]1O | 0.56 ± 0.03 |
| C[C@]1(C=O)S[C@@]1(N)[C]O | 2.16 ± 0.03 |

| isomer | energy |
|---|---|
| OCOCCc1ccccc1 | 0.00 |
| O[C@H]1OCC[C@@]12C=CC=CC2 | 0.61 ± 0.02 |
| C1=C[C@H]2CCOCO[C@@H]2C=C1 | 1.12 ± 0.02 |

| isomer | energy |
|---|---|
| C/C=N\C(C)NC=S | 0.00 |
| CC1NCCC=[N+]1[S-] | 0.52 ± 0.03 |
| C=CN1SCNC1C | 0.72 ± 0.03 |
| C/C=N\CS/N=C/C | 0.93 ± 0.03 |
| C=CNCS/N=C/C | 0.97 ± 0.03 |
| C/C=N\CS/N=C\C | 0.98 ± 0.03 |
| C=CNCSNC=C | 1.21 ± 0.03 |
| C=CN(S)C(C)N=C | 1.35 ± 0.03 |

| isomer | energy |
|---|---|
| CC1=C(C)NC2(COC2)N1 | 0.00 |
| CC(=N)C(C)N=C1COC1 | 0.32 ± 0.03 |
| C/C(N)=C(/C)N=C1COC1 | 0.42 ± 0.03 |

| isomer | energy |
|---|---|
| C[C@H](Cl)C[C@H](CO)CCl | 0.00 |
| C[C@H](CCl)[C@@H](Cl)CCO | 0.11 ± 0.03 |
| C[C@H](CCl)[C@H](CO)CCl | 0.22 ± 0.03 |